Calculated reactions, lowest barriers found (gas phase, electronic energies; reactants and products apart; closed-shell steps only; machine-learned potential)

reactant: N=CCC1COCC1=O
product: N=CCC1=C(O)COC1
barrier: 40.2 ± 0.7 kcal/mol
reaction energy: 6.6 ± 0.6 kcal/mol

reactant: N=CCC1COCC1=O
product: O[C@@]12COC[C@@H]1CC=N2
barrier: 44.1 ± 0.6 kcal/mol
reaction energy: -7.7 ± 0.6 kcal/mol

reactant: N=CCC1COCC1=O
product: C=C(CC=N)C(=O)CO
barrier: 73.0 ± 0.6 kcal/mol
reaction energy: 5.7 ± 0.6 kcal/mol

reactant: N=CCC1COCC1=O
product: N=CC/C=C/OCC=O
barrier: 80.2 ± 0.6 kcal/mol
reaction energy: 22.9 ± 0.6 kcal/mol

reactant: N=CCC1COCC1=O
product: N=CCC1COC=C1O
barrier: 84.6 ± 0.6 kcal/mol
reaction energy: 14.9 ± 0.6 kcal/mol

reactant: N=CCC1COCC1=O
product: C#N.CC1COCC1=O
barrier: 103.8 ± 0.7 kcal/mol
reaction energy: 9.4 ± 0.6 kcal/mol

reactant: CCSCC(C)=C=O
product: C=C(C)C=O.CC=S
barrier: 48.4 ± 0.6 kcal/mol
reaction energy: 17.2 ± 0.6 kcal/mol

reactant: CCSCC(C)=C=O
product: CC1(C=O)CCSC1
barrier: 62.5 ± 0.6 kcal/mol
reaction energy: -18.9 ± 0.6 kcal/mol

reactant: CCSCC(C)=C=O
product: CC(C)=C=O.CC=S
barrier: 66.5 ± 2.1 kcal/mol
reaction energy: 21.6 ± 0.6 kcal/mol

reactant: CCSCC(C)=C=O
product: CCS[C@@H]1C(=O)[C@@H]1C
barrier: 71.9 ± 0.6 kcal/mol
reaction energy: 19.3 ± 0.6 kcal/mol

reactant: CCSCC(C)=C=O
product: CC1([C]O)CCSC1
barrier: 83.6 ± 0.6 kcal/mol
reaction energy: 32.7 ± 0.6 kcal/mol

reactant: CCSCC(C)=C=O
product: C=C(C)C(C)=O.C=S
barrier: 86.4 ± 0.6 kcal/mol
reaction energy: 18.1 ± 0.6 kcal/mol

reactant: C[C@@H](N)S[C@@](C)(O)S
product: CC(=O)S.CC([NH3+])[S-]
barrier: 21.0 ± 0.6 kcal/mol
reaction energy: 27.8 ± 0.6 kcal/mol

reactant: C[C@@H](N)S[C@@](C)(O)S
product: CC(=S)SC(C)N.O
barrier: 35.5 ± 0.6 kcal/mol
reaction energy: 3.4 ± 0.6 kcal/mol

reactant: C[C@@H](N)S[C@@](C)(O)S
product: CC(N)S.CC(O)=S
barrier: 39.8 ± 0.6 kcal/mol
reaction energy: 6.5 ± 0.6 kcal/mol

reactant: C[C@@H](N)S[C@@](C)(O)S
product: CC(=O)SC(C)N.S
barrier: 43.2 ± 0.6 kcal/mol
reaction energy: 0.2 ± 0.6 kcal/mol

reactant: C=C1SC=C(C=S)C1=N
product: C=C1SC=C2C1=NC2S
barrier: 68.0 ± 2.1 kcal/mol
reaction energy: 37.5 ± 0.6 kcal/mol

reactant: C=C1SC=C(C=S)C1=N
product: C=C1NC1=C(C=S)C=S
barrier: 77.0 ± 0.7 kcal/mol
reaction energy: 55.1 ± 0.7 kcal/mol

reactant: C=C1SC=C(C=S)C1=N
product: CC1=C([NH-])C(=C=S)C=[S+]1
barrier: 99.0 ± 0.8 kcal/mol
reaction energy: 29.0 ± 2.1 kcal/mol

reactant: C=C1SC=C(C=S)C1=N
product: C=CS/C=C(\C#N)C=S
barrier: 100.4 ± 0.6 kcal/mol
reaction energy: 13.7 ± 0.6 kcal/mol

reactant: C=CNC(=C)Br.O=C=C1SCS1
product: C=CN[C@@]1(Br)C[C@]12SCSC2=O
barrier: 34.4 ± 0.8 kcal/mol
reaction energy: -52.9 ± 0.8 kcal/mol

reactant: SC1=C(Cl)OC1
product: C=C(S)C(=O)Cl
barrier: 23.9 ± 0.4 kcal/mol
reaction energy: -34.7 ± 0.4 kcal/mol

reactant: SC1=C(Cl)OC1
product: Cl[C@@]12OC[C@@H]1S2
barrier: 42.3 ± 0.4 kcal/mol
reaction energy: 2.2 ± 0.4 kcal/mol

reactant: SC1=C(Cl)OC1
product: SC1[CH-][O+]=C1Cl
barrier: 67.1 ± 0.4 kcal/mol
reaction energy: 45.7 ± 2.0 kcal/mol

reactant: N[C@@H]1C[C@]1(N)/C(=C\S)N=O
product: CC(N)/C(N)=C(/C=S)N=O
barrier: 28.7 ± 0.7 kcal/mol
reaction energy: -27.5 ± 0.7 kcal/mol

reactant: N[C@@H]1C[C@]1(N)/C(=C\S)N=O
product: N=CC/C(N)=C(/CS)N=O
barrier: 43.2 ± 0.7 kcal/mol
reaction energy: -20.0 ± 0.7 kcal/mol

reactant: C=C(/C=N/C)CC=O
product: C=C(/C=C\O)/C=N/C
barrier: 35.1 ± 0.6 kcal/mol
reaction energy: -1.0 ± 0.6 kcal/mol

reactant: C=C(/C=N/C)CC=O
product: CN1C=C2COC1C2
barrier: 55.2 ± 0.6 kcal/mol
reaction energy: 51.4 ± 0.6 kcal/mol

reactant: C=C(/C=N/C)CC=O
product: CN=C=C1CCOC1
barrier: 79.4 ± 0.6 kcal/mol
reaction energy: 15.8 ± 0.6 kcal/mol